Computed reactions, easiest found (gas phase, no zero-point energy; reactants and products apart; closed-shell steps only; ±0.5 kcal/mol)

reaction, barrier, reaction energy (kcal/mol)
C=CN(S)CC.[SiH3][C@@H]1[C@H]2C[C@@H]12>>C=CN(S)[SiH2][C@H]1[C@@H]2C[C@@H]21.CC  82.8  -25.6
C=CN(S)CC.[SiH3][C@@H]1[C@H]2C[C@@H]12>>CCN(S)CC[C@@]12C[C@@H]1[C@H]2[SiH3]  94.7  -22.2
C=CN(S)CC.[SiH3][C@@H]1[C@H]2C[C@@H]12>>CCN(S)CC[C@]1([SiH3])[C@@H]2C[C@@H]21  97.6  -18.8
BCCCCCO>>OCC1BCCC1.[H][H]  26.9  9.5
BCCCCCO>>BC(O)CCCC  37.3  1.3
BCCCCCO>>CBCCCCO  52.5  -12.5
BCCCCCO>>BCCCC=C.O  71.7  5.2